Computed barriers and reaction energies (electronic energies, gas phase; reactants and products apart; closed-shell steps only; from a machine-learned potential)

CC/[CH:3]=C(/N)[SH:4].FNO[CH:2]=[CH2:1] → CC[C@@H:3](C(N)=[S:4])[C@H:2](ONF)[CH3:1] (addition): broken S4–H5; formed C1–H5, C2–C3; activation energy 0.96 ± 0.03 eV; energy change -1.95 ± 0.03 eV

CC/[CH:3]=C(/N)[SH:4].FNO[CH:2]=[CH2:1] → CC[CH:3](C(N)=[S:4])[CH2:1][CH2:2]ONF (addition): broken S4–H5; formed C1–C3, C2–H5; activation energy 1.09 ± 0.03 eV; energy change -1.75 ± 0.03 eV

CC/[CH:3]=C(\S)[NH2:4].FNO[CH:2]=[CH2:1] → CC[C@@H:3](C(S)=[NH:4])[C@H:2](ONF)[CH3:1] (addition): broken N4–H5; formed C1–H5, C2–C3; activation energy 1.22 ± 0.03 eV; energy change -1.40 ± 0.03 eV

C[CH2:3]/C=[C:4](/N)S.FNO[CH:2]=[CH2:1] → C/[CH:3]=C/[C@@:4](N)(S)[C@H:2](ONF)[CH3:1] (addition): broken C3–H5; formed C1–H5, C2–C4; activation energy 1.58 ± 0.03 eV; energy change -1.11 ± 0.03 eV

* * *

CCCC(S[CH2:2]C)=[C:1]=S → CCCC(/[S+]=[CH:2]\C)=[CH:1]\[S-] ([1,4] hydrogen shift): broken C2–H3; formed C1–H3; activation energy 1.73 ± 0.03 eV; energy change +0.88 ± 0.03 eV

CCC[C:1](=C=[S:2])[S:3][CH2:4]C → CCC[C:1]#C[SH:2].C[CH:4]=[S:3] (fragmentation): broken C1–S3, C4–H5; formed S2–H5; activation energy 2.09 ± 0.03 eV; energy change +1.56 ± 0.03 eV

CCCC(=[C:1]=S)[S:2][CH2:3][CH3:4] → CCCC([CH:1]=S)=[S:2].[CH2:3]=[CH2:4] (loss of ethylene): broken S2–C3, C4–H5; formed C1–H5; activation energy 2.24 ± 0.03 eV; energy change +0.95 ± 0.03 eV

CCS[C:3](=C=[S:4])[CH2:2][CH2:1]C → CCS[C:3]#C[SH:4].C[CH:1]=[CH2:2] (loss of propene): broken C1–H5, C2–C3; formed S4–H5; activation energy 2.45 ± 0.03 eV; energy change +1.65 ± 0.03 eV

CCCC(=[C:1]=S)[S:2][CH2:3]C → CCCC([C:1](=S)[CH2:3]C)=[S:2] ([1,3] shift of a group): broken S2–C3; formed C1–C3; activation energy 2.97 ± 0.09 eV; energy change -0.30 ± 0.03 eV

* * *

C[C@H](N)[C@@:3](C)(CCN)[O:2][CH3:1] → C[C@H](N)[C@@H:3](C)CCN.[CH2:1]=[O:2] (loss of formaldehyde): broken C1–H4, O2–C3; formed C3–H4; activation energy 3.79 ± 0.09 eV; energy change +0.49 ± 0.03 eV

CO[C@:1](C)(CCN)[C@H:2](C)[NH2:3] → CO[CH:1](C)CCN.C[CH:2]=[NH:3] (fragmentation): broken C1–C2, N3–H4; formed C1–H4; activation energy 4.47 ± 0.03 eV; energy change +0.74 ± 0.03 eV

CO[C@:1](C)(CCN)[C@@H:2](N)[CH3:3] → CO[CH:1](C)CCN.N[CH:2]=[CH2:3] (fragmentation): broken C1–C2, C3–H4; formed C1–H4; activation energy 4.77 ± 0.03 eV; energy change +0.87 ± 0.03 eV

* * *

CCONC[PH2:1].C[C:2]1=[C:3](CCl)C1 → CCONC[PH:1][C@@:3]1(CCl)C[C@@H:2]1C (addition): broken P1–H4; formed P1–C3, H4–C2; activation energy 1.64 ± 0.09 eV; energy change -2.12 ± 0.04 eV